Computed reactions and their energies (electronic energies, gas phase; relative to separate molecules; products apart, ions in contact; from a machine-learned potential)

Start: C=[N+](C)[O-].N#Cc1ccncc1
1. CN1CN=C(c2ccncc2)O1; ΔE = -108 ± 4 kJ/mol
2. CN1C[C@@]2(C#N)C=CN=C[C@H]2O1; ΔE = 19 ± 4 kJ/mol
3. CN(O)Cc1cc(C#N)ccn1; ΔE = -98 ± 4 kJ/mol
4. C=N[O-].C[N+]#Cc1ccncc1; ΔE = 260 ± 9 kJ/mol
Start: C=[N+](C)[O-].CN(C)C#N
1. CN1CN=C(N(C)C)O1; ΔE = -135 ± 3 kJ/mol
2. CN=C=NCN(C)OC; ΔE = -26 ± 3 kJ/mol
3. C#N.C=NC.C=[N+](C)[O-]; ΔE = 81 ± 3 kJ/mol